Isomers, calculated energies in kcal/mol (electronic energies, gas phase; best shapes found)

C/C=C/C(=O)C(=O)OC=O < C/C=C\C(=O)C(=O)OC=O ≈ C=CC1=C(O)C(=O)OCO1 ≈ C=C/C=C(/O)C(=O)OC=O < C=CC(OC=O)C(=O)C=O ≈ C=CC1OCOC(=O)C1=O < O=C=C1OC/C=C/OCO1
0, 5 ± 1, 5 ± 1, 5 ± 1, 16 ± 1, 16 ± 1, 79 ± 1

N[C@@](F)(N=O)[C@H](Cl)C#[N+][O-] < NC(F)(N=O)/C(Cl)=C/N=O < NC(F)(N=O)C(Cl)=C=NO < N/C(=N/[O-])C(F)(Cl)C=[N+]=O
0, 3 ± 1, 6 ± 1, 16 ± 2

CC(C)(C)CNC=O < CC1(C)COC(N)C1 < CC(C)(C)COC=N < CC(C)(CO)CC=N
0, 11 ± 1, 16 ± 1, 24 ± 1

C/C=C/C(C)(N)[SiH2]F < C/C(F)=C/C(C)(N)[SiH3] < CC(=[NH2+])[C@@H]([SiH2-])[C@H](C)F < C/C(F)=[C-]/C(C)([NH3+])[SiH3]
0, 49 ± 1, 67 ± 1, 111 ± 1

FC1(F)CCO[SiH2]C1 < FC1(F)CCOC1[SiH3] < C=CC(F)(F)C(O)[SiH3]
0, 49 ± 1, 60 ± 1

CNC(=S)C(C)C#CO ≈ C/N=C(\S)C(C)=C=CO < CN/C(S)=C(/C)C#CO < C[NH2+]/C([S-])=C(/C)C#CO < C/[NH+]=C(/S)C(C)=C=C[O-]
0, 0, 16 ± 1, 26 ± 1, 31 ± 1

C[C@@H]1CC(N)=N[C@H]1C < CC(C)C(C)NC#N < CC(C)C(C)N=C=N < CC(C)C1CC(N)=N1
0, 16 ± 1, 19 ± 1, 23 ± 1

OC1=NC(F)(F)CO1 < N=C(F)COC(=O)F < OC1(F)N=C(F)CO1 ≈ O=C(F)/N=C(/F)CO < O=CC(F)/N=C(\O)F < O=CC(F)/N=C(/O)F
0, 4 ± 1, 9 ± 1, 9 ± 1, 20 ± 1, 21 ± 1

C=C1[C@H](N)CN[C@@H]2CC[C@@H]12 < C=CC(=C)C(=C)C(N)CN < CC1=C2CC[C@@H]2N[C@H]1CN < C=C(C1=CCC1)C(N)CN
0, 3 ± 1, 4 ± 1, 7 ± 1

CCC1(OC=O)CNCSC1 < C=NCC(CC)(CS)OC=O < C=NCC(O)(CC)CSC=O
0, 14 ± 1, 18 ± 1